Partners for CC#CC#N: lowest calculated barriers found (gas phase, no zero-point energy; relative to separate molecules; closed-shell steps only; machine-learned potential, ±0.03 eV)

| partner | products | barrier (eV) | reaction energy (eV) |
|---|---|---|---|
| dimethylborane | CC#CC=NB(C)C | 0.57 | -1.52 |
| nitrone | CC#CC1=NCN(C)O1 | 0.68 | -0.88 |
| phosphaethene | C=C=C(C#N)PC | 0.78 | -1.19 |
| cyclopentadiene | CC1=C(C#N)[C@H]2C=C[C@@H]1C2 | 0.81 | -1.56 |
| isoprene | CC1=CCC(C)=C(C#N)C1 | 1.02 | -2.67 |
| furan | CC1=C(C#N)[C@H]2C=C[C@@H]1O2 | 1.05 | -0.64 |
| hydroxylamine | C/C(=[C-]/C#N)[NH2+]O | 1.11 | 0.98 |
| hydrogen bromide | CC#CC(=N)Br | 1.47 | -0.10 |
| methyl vinyl ether | C=C=C(C#N)C(C)OC | 1.59 | -0.90 |
| methanol | CO/C(C)=C/C#N | 1.72 | -1.45 |
| water | C/C(O)=C\C#N | 2.06 | -1.40 |
| N,N-dimethylvinylamine | C=CN=C=C=C(C)N(C)C | 3.41 | -0.09 |